Isomers, calculated energies in kcal/mol (gas phase, electronic energies; best shapes found; ±0.4 kcal/mol)

CC(=O)C=N < CC(=N)C=O < C[C@@]12N[C@@H]1O2
0.0, 1.2, 66.4